Calculated barriers (gas phase, no zero-point energy; relative to separate molecules; closed-shell steps only; ±4 kJ/mol)

reaction, barrier (kJ/mol)
CC1CC=NS1.CO[C@H]1O[C@@H]1F >> COC(O)CF.Cc1ccns1  269